Computed reactions, easiest found (gas phase, electronic energies; relative to separate molecules; products apart, ions in contact; closed-shell steps only; from a machine-learned potential)

product, barrier, reaction energy (kJ/mol)

CO[C@H](C)C1=C[C@@H](N)C1
C=C(/C=C/N)C(C)OC	102 ± 3	-57 ± 3  (ring opening)
C=O.CC=C1CC(N)C1	206 ± 3	+37 ± 3  (loss of formaldehyde)
CO[C@H](C)C1=C[C@@H]([NH3+])[CH-]1	293 ± 3	+281 ± 3  ([1,3] hydrogen shift)
CO[C@H](C)[C@H]1C[C@@H]2N[C@H]12	349 ± 3	+52 ± 3
COC(C)/C(C)=C/C=N	362 ± 3	-65 ± 3

C=CC(O)(C=O)CN
C=C/C(O)=C/O.C=N	160 ± 2	+112 ± 2
C=C[C@]1(O)CN[C@H]1O	198 ± 2	+52 ± 2
C=CC(=O)CN.[C-]#[O+].[H][H]	280 ± 3	+99 ± 2
C=C=C(C=O)CN.O	352 ± 2	+110 ± 2  (loss of water)
C=CC(=O)C=O.CN	396 ± 2	+76 ± 2  (loss of methylamine)

CC1(CN=O)C=NC1
C[C@]12C=N[C@H]1ONC2	130 ± 2	-78 ± 2
C=N/C=C(/C)CN=O	151 ± 2	-32 ± 2  (ring opening)
CC12CN=C[N+]1([O-])C2	172 ± 2	-7 ± 2
CC1(/C=N/O)C=NC1	256 ± 2	-68 ± 2  ([1,3] hydrogen shift)

COCC(C)C#CF
CO/C(F)=C1\CC1C	249 ± 3	-79 ± 2
CC=C=C(F)COC	287 ± 2	-62 ± 2  ([1,3] shift of a group)
CO[C@H]1/C(=C/F)[C@@H]1C	289 ± 9	-44 ± 2
C=C(C)C#CF.CO	293 ± 2	+57 ± 2  (loss of methanol)
C=O.CC=C=C(C)F	354 ± 2	-36 ± 2  (loss of formaldehyde)

C=C(S)C(=O)O.SN1CCCN1
C/C(S)=C(/[O-])O.S[N+]1=NCCC1	149 ± 9	+107 ± 9  (hydrogen transfer between molecules)

C/C=C(\ONC)C1CCO1
C=N.CCC(=O)C1CCO1	103 ± 3	-124 ± 3
C=C/C(=C/C)ONC.C=O	216 ± 9	+44 ± 3  (retro-[2+2] cycloaddition)
C/C=C(\O)C1CCO1.C=N	229 ± 3	-94 ± 3

CCC(=S)O/C(F)=C\F
CC=C=S.O=C(F)CF	187 ± 3	0 ± 3

C#CC(=O)C=C.S=C=C1C2CN12
C=CC([O-])=C=CC(=S)C1=[N+]2CC12	103 ± 9	-1 ± 9  (addition)

CC1CSCN1
C=NC(C)CS	220 ± 2	+60 ± 2
C=CCSCN	306 ± 2	+74 ± 2
CC1[CH-]SC[NH2+]1	317 ± 2	+283 ± 2  (hydrogen shift)
C/C=N/CSC	400 ± 2	+58 ± 2

C=C1CC(C)(C)CC1N
C=C(C)CC(N)C(=C)C	286 ± 3	+68 ± 3
C=C1C=CC(C)(C)C1.N	293 ± 3	+42 ± 3  (loss of ammonia)
CC1(C)C[C@H]2N[C@@]2(C)C1	324 ± 3	+36 ± 3
C#CCC(C)(C)C[CH-][NH3+]	420 ± 3	+393 ± 3
C#CC(N)CC(C)(C)C	472 ± 3	+136 ± 3
CCC1(C)CC=C(N)C1	553 ± 3	-22 ± 3

C=C[C@H]1[O+]=C[C@]12[BH2-]C2
BC/C(C=O)=C/C=C	114 ± 2	-98 ± 2

CCO/C(CC(N)O)=N\C
CCO[C@]1(NC)C[C@H](N)O1	181 ± 3	+44 ± 3
C=C(NC)OCC.N=CO	202 ± 3	+89 ± 3
C=C.CNC(=O)CC(N)O	223 ± 3	+3 ± 3  (loss of ethylene)
C/N=C(\O)CC(N)O.C=C	275 ± 3	+82 ± 3  (loss of ethylene)
C/N=C1/CC(O)N1.CCO	295 ± 3	+111 ± 3  (loss of ethanol)
C/N=C/CC(N)O.CC=O	346 ± 3	+63 ± 3  (loss of acetaldehyde)